Isomers by computed energy, kJ/mol (electronic energies, gas phase; best shapes found; ±2 kJ/mol)

isomer,energy
CCC(=C=O)C=S,0
O=C=CC1CCS1,36
CCSC=C=C=O,71
CCOC#CC=S,183

---

isomer,energy
CC1=C([S-])C=[NH+]CC1,0
C[C@]12CCN[C@H]1C2=S,49
C[C@]12CCN3[C@H]1[C@@]32S,113